Calculated reaction energies (electronic energies, gas phase; reactants and products apart; closed-shell steps only; machine-learned potential)

CC1=N[C@:1](N)(N=S)[C@@H:2]1Cl>>CC(/N=[C:1](/N)N=S)=[CH:2]\Cl
broken C1-C2
reaction energy -0.49 ± 0.09 eV

CC1=[N:1][C@:2](N)([N:3]=S)[C@@H]1Cl>>CC1=[N:1][N+:3]([S-])=[C:2](N)C1Cl
broken N1-C2; formed N1-N3
reaction energy -1.14 ± 0.09 eV

CCC(C)(SCC[SiH3:3])[CH2:1][OH:2]>>CCC(C)(SCC[SiH2:3][OH:2])[CH3:1]
broken C1-O2, Si3-H4; formed C1-H4, O2-Si3
reaction energy -1.87 ± 0.03 eV

CCC(C)(CO)S[CH2:1][CH2:2][SiH3:3]>>CCC(C)(CO)S[CH3:1].[CH2:2]=[SiH2:3]
broken C1-C2, Si3-H4; formed C1-H4
reaction energy 1.89 ± 0.03 eV

CC[C:1](C)(SCC[SiH3])[CH2:2][OH:3]>>CC[CH:1](C)SCC[SiH3].[CH2:2]=[O:3]
broken C1-C2, O3-H4; formed C1-H4
reaction energy 0.92 ± 0.03 eV

C[C:1](N)(C(N)=[O:3])[SiH3:2]>>C/[C:1](N)=C(/N)[O:3][SiH3:2]
broken C1-Si2; formed Si2-O3
reaction energy 0.07 ± 0.02 eV

CC(N)([SiH3])C([NH2:1])=[O:2]>>CC(N)([SiH3])C(=[NH:1])[OH:2]
broken N1-H3; formed O2-H3
reaction energy 0.57 ± 0.02 eV

NC(=O)[C:2]([SiH3])([CH3:1])[NH2:3]>>NC(=O)[C:2]([SiH3])=[CH2:1].[NH3:3]
broken C1-H4, C2-N3; formed N3-H4
reaction energy 0.68 ± 0.02 eV

C[C:1](C(N)=O)([NH2:2])[SiH3:3]>>C[CH:1](C(N)=O)[SiH2:3][NH2:2]
broken C1-N2, Si3-H4; formed C1-H4, N2-Si3
reaction energy -1.26 ± 0.02 eV

C[C:1](N)([SiH3])[C:2](=O)[NH2:3]>>C[CH:1](N)[SiH3].O=[C:2]=[NH:3]
broken C1-C2, N3-H4; formed C1-H4
reaction energy 0.91 ± 0.02 eV

C=C1OCN2COC(=[S:1])[CH:2]1O2>>C=C1OCN2COC([SH:1])=[C:2]1O2
broken C2-H3; formed S1-H3
reaction energy 1.25 ± 0.04 eV

C=C1O[CH2:1][N:2]2COC(=S)C1[O:3]2>>C=C1O/[CH:1]=[N:2]\COC(=S)C1[OH:3]
broken C1-H4, N2-O3; formed O3-H4
reaction energy -0.99 ± 0.03 eV

C=C1O[CH2:1]N2CO[C:2](=[S:3])C1O2>>C=C1O[C@@H:1]2N3CO[C@:2]2([SH:3])[C@@H]1O3
broken C1-H4; formed C1-C2, S3-H4
reaction energy 0.22 ± 0.03 eV

C=C1O[CH2:1][N:2]2COC(=S)C1[O:3]2>>C=C1O[C@H:1]2[NH:2]COC(=S)[C@@H]1[O:3]2
broken C1-H4, N2-O3; formed C1-O3, N2-H4
reaction energy -1.76 ± 0.03 eV

C=C1OCN2OC1[C:3](=S)[O:2][CH2:1]2>>C=C1OCN([CH:1]=[O:2])OC1[CH:3]=S
broken C1-H4, O2-C3; formed C3-H4
reaction energy 0.20 ± 0.03 eV

CC(/C(C)=[C:2](\C)O[CH3:1])=[S:3]>>C/C(=C(\C)[SH:3])[C:2]1(C)O[CH2:1]1
broken C1-H4; formed C1-C2, S3-H4
reaction energy 0.17 ± 0.03 eV

CO/C(C)=C(\C)C([CH3:1])=[S:2]>>CO/C(C)=C(\C)C(=[CH2:1])[SH:2]
broken C1-H3; formed S2-H3
reaction energy 0.20 ± 0.03 eV

CC(=S)/[C:3](C)=C(\C)[O:2][CH3:1]>>CC(=S)[C:3](C)(C(C)=[O:2])[CH3:1]
broken C1-O2; formed C1-C3
reaction energy -0.97 ± 0.03 eV

CC(/C(C)=C(\C)[O:2][CH3:1])=[S:3]>>CC(/C(C)=C(/C)[S:3][CH3:1])=[O:2]
broken C1-O2; formed C1-S3
reaction energy -0.73 ± 0.03 eV

CO/[C:1](=C(\C)C(C)=[S:3])[CH3:2]>>CO[CH:1]1C(C)=C(C)[S:3][CH2:2]1
broken C2-H4; formed C1-H4, C2-S3
reaction energy -0.64 ± 0.03 eV

C=c1c(C)n[o:3][c:2]1=[CH2:1].CC[BH:6]C(=[CH2:4])[NH2:5]>>C=C1C(C)=N[O+:3]2[C:2]1([CH3:1])[CH2:4]C(=[NH:5])[BH-:6]2CC
broken N5-H7; formed C1-H7, C2-C4, O3-B6
reaction energy -1.33 ± 0.04 eV

C=C(N)[BH:3]CC.C=c1o[n:1]c(C)c1=[CH2:2]>>C=C1O[NH:1]C(C)=C1[CH2:2][B:3](CC)C(=C)N
broken B3-H4; formed N1-H4, C2-B3
reaction energy -0.92 ± 0.04 eV